Addition: 10 computed examples (electronic energies, gas phase; relative to separate molecules; closed-shell steps only; machine-learned potential)

(reaction energy, barrier; kcal/mol)
NC(=O)C1CO1.c1cc[nH]c1 → N=C(O[C@@H]1C=CNC1)[C@@H]1CO1: 21.4 ± 0.8, 49.4 ± 0.8
NC1CO1.Nc1ccccc1 → N[C@@]1([C@H]2C=C[C@H](N)C=C2)CO1: 13.0 ± 0.8, 76.5 ± 0.8
C=C(N)OCC.OCPC(F)F → CCOC(N)CP(CO)C(F)F: -21.7 ± 0.8, 49.6 ± 0.8
c1ccoc1.c1coc(C2CO2)c1 → C1=CO[C@@H]([C@H]2C=CO/C2=C2\CO2)C1: 19.8 ± 0.5, 62.1 ± 0.5
Br.c1ccc(C2CO2)cc1 → Br[C@@H]1C=CC([C@@H]2CO2)=CC1: 12.4 ± 0.8, 43.0 ± 0.8
C#CC1CO1.C=CO → C=CO/C=C/C1CO1: -30.7 ± 0.3, 51.7 ± 0.3
NCC1=C(Cl)N1.NSC=O → NSC(O)NCC1=C(Cl)N1: -8.0 ± 0.7, 32.7 ± 0.7
NC1CO1.Nc1ccccc1 → N[C@@H]1C=CC=C[C@H]1N[C@H]1CO1: 21.5 ± 0.8, 79.2 ± 0.8
C1O[C@@H]1[C@@H]1CO1.C=COC → CO[C@@H](C)[C@@]1([C@@H]2CO2)CO1: -24.2 ± 0.4, 88.8 ± 0.4
NC1CO1.Nc1ccccc1 → NC1=C[C@@H]([C@]2(N)CO2)C=CC1: 6.5 ± 0.8, 73.1 ± 0.8